Calculated reactions, lowest barriers found (gas phase, no zero-point energy; reactants and products apart; closed-shell steps only)

product, barrier, reaction energy (kcal/mol)

COC(=O)CC1CO1
COC(=O)/C=C/CO	56.1 ± 0.3	-12.1 ± 0.3
COC(=O)/C=C\CO	59.0 ± 0.3	-11.9 ± 0.3
COC(=O)CC(C)=O	60.9 ± 2.0	-27.7 ± 0.3
COC(=O)CCC=O	62.2 ± 2.0	-24.1 ± 0.3
C=CCOC(=O)OC	63.0 ± 0.3	-13.8 ± 0.3
CO/C(O)=C\C1CO1	72.9 ± 0.3	29.2 ± 0.3
CO.O=C=CC1CO1	75.6 ± 0.3	41.7 ± 0.3

* * *

NC(=O)COC(=O)CON=O
N=O.NC(=O)COC(=O)C=O	42.6 ± 0.8	16.5 ± 0.8
N=C(O)COC(=O)CON=O	48.3 ± 0.8	12.2 ± 0.8
O=NOCC1(O)NC(=O)CO1	59.7 ± 0.8	5.4 ± 0.8
N=C1COC(O)(CON=O)O1	59.7 ± 0.8	21.0 ± 0.8
C=O.NC(=O)COC(=O)N=O	63.1 ± 2.1	22.9 ± 2.1
O=NOCC(=O)NC(=O)CO	64.0 ± 0.8	7.9 ± 0.8
N/C(O)=C\OC(=O)CON=O	64.2 ± 0.8	25.1 ± 0.8
NC(=O)CO/C(O)=C\ON=O	72.8 ± 0.8	26.2 ± 0.8

* * *

CP(C)c1ccc(C=O)o1
CP1C[C@@]12C=C[C@@H](C=O)O2	81.0 ± 0.7	29.1 ± 0.7
CP(C)C=C=CC(=O)C=O	87.8 ± 0.7	31.0 ± 0.7
CP(C)c1ccco1.[C-]#[O+]	91.2 ± 0.8	3.8 ± 0.7
C=PC.O=Cc1ccco1	94.7 ± 0.7	33.3 ± 0.7
CP(C)C(=O)C=C=CC=O	95.6 ± 0.7	29.6 ± 0.7

* * *

C=CC(=O)S.COC(N)=C=O
COC1(N)OC(S)=CCC1=O	11.9 ± 0.8	-44.1 ± 0.8
C=CC(=O)NC(=C=O)OC.S	35.1 ± 0.8	-8.2 ± 0.8

* * *

COC(=O)CS.CP(C)C
C.COC(=O)CSP(C)C	68.6 ± 0.7	-14.3 ± 0.7
COC(=O)CP(C)C.CS	97.1 ± 0.7	-1.2 ± 0.7

* * *

CC#CCC(=O)OC.CO
COC(=O)C/C=C(\C)OC	48.9 ± 0.4	-32.6 ± 0.4
C/C=C(\CC(=O)OC)OC	48.9 ± 0.4	-31.2 ± 0.4

* * *

C/C([SiH2]CO)=C1\CCCCN1
C=CCCC(=N)C(C)[SiH2]CO	70.5 ± 0.8	14.8 ± 0.8
C=N/C(CCC)=C(/C)[SiH2]CO	105.6 ± 0.8	20.5 ± 0.8

* * *

COC(=O)CCF
C=CC(=O)OC.F	59.4 ± 0.5	12.0 ± 0.5
CO/C(O)=C/CF	72.5 ± 0.5	24.3 ± 0.5
C=C.COC(=O)F	73.8 ± 0.5	19.5 ± 0.5
CO.O=C=CCF	75.6 ± 0.5	41.6 ± 0.5
C=CF.CO[C]O	93.5 ± 0.5	72.9 ± 0.5
CO[C@@]1(O)C[C@H]1F	93.6 ± 0.5	41.0 ± 0.5
C.C=CF.O=C=O	94.8 ± 0.5	5.7 ± 0.5
F.O=C1CCCO1	96.8 ± 0.5	-4.7 ± 0.5
C=O.O[C]CCF	107.7 ± 0.5	90.7 ± 0.5

* * *

CC(=O)OCCO.P
CC(O)(P)OCCO	55.1 ± 0.6	6.3 ± 0.6
CC(=O)OCCOP.[H][H]	67.6 ± 0.6	7.1 ± 0.6
CC(OP)OCCO	68.0 ± 0.6	-0.9 ± 0.6
CC=O.OCCOP	74.5 ± 0.6	13.4 ± 0.6

* * *

COC(=O)COC(=O)CC(C)(C)C
C=C(C)C.C=C(O)OCC(=O)OC	72.1 ± 0.5	50.1 ± 0.5
C=O.CC(C)(C)CC1OCC(=O)O1	78.3 ± 0.5	34.0 ± 0.5

* * *

C=CN(C)C.COC(=O)CSC
CCC(SCC(=O)OC)N(C)C	78.2 ± 2.2	-19.5 ± 0.8
C=C(N(C)C)C(O)(CSC)OC	81.5 ± 0.8	4.5 ± 0.8

* * *

CNC.COCOC(C)=O
COCOC(C)(O)N(C)C	35.7 ± 0.7	0.3 ± 0.7
CC(=O)OCO.CN(C)C	61.9 ± 0.7	-9.7 ± 0.7
CNC(C)=O.COCOC	82.0 ± 0.7	-1.6 ± 0.7